Calculated relative energies of isomers, eV (gas phase, electronic energies; best shapes found; ±0.03 eV)

isomer,energy
C=NC(N)COC(=O)CC,0.00
CCC(=O)OCC1NN1C,1.27
CC[C@@]1(O)OC[C@H]2N(C)N21,1.47
CCC(=O)OC/C=[NH+]/[N-]C,1.57
CCC(=O)N1C(CO)N1C,1.62
C/C=C(/O)OCC1NN1C,2.55

isomer,energy
C/C=C(\C#CCl)C=O,0.00
C/C=C/C(=O)C#CCl,0.04
C[C@@H]1[C@@H]2O[C@]12C#CCl,2.58